Calculated reaction energies (electronic energies, gas phase; products apart; closed-shell steps only)

Reactant: CC(=O)P(O)O
Product: CC(=O)P([O-])[OH2+]
Reaction energy: 117 ± 2 kJ/mol

Reactant: CC(=O)P(O)O
Product: C=C(O)P=O.O
Reaction energy: 161 ± 2 kJ/mol

Reactant: CC(=O)P(O)O
Product: CC=O.O=PO
Reaction energy: 27 ± 2 kJ/mol

Reactant: CC(=O)P(O)O
Product: C=C(O)P(O)O
Reaction energy: 43 ± 2 kJ/mol

Reactant: C/C=N\C([SiH3])=C/OC
Product: C=C/N=C(/[SiH3])COC
Reaction energy: 32 ± 2 kJ/mol

Reactant: C/C=N\C([SiH3])=C/OC
Product: CC/N=C1\[SiH2]C1OC
Reaction energy: 115 ± 2 kJ/mol

Reactant: C/C=N\C([SiH3])=C/OC
Product: CO[C@@H]1C([SiH3])=N[C@H]1C
Reaction energy: 36 ± 2 kJ/mol

Reactant: C/C=N\C([SiH3])=C/OC
Product: C/C=N\C([SiH2-])/C=[O+]/C
Reaction energy: 135 ± 2 kJ/mol

Reactant: C/C=N\C([SiH3])=C/OC
Product: C=CN=C=COC.[SiH4]
Reaction energy: 194 ± 2 kJ/mol

Reactant: N=C=C1C=C[C@@H](F)[C@@]1(N)Cl
Product: Cl.N#CC1=C(N)C(F)C=C1
Reaction energy: -56 ± 3 kJ/mol

Reactant: N=C=C1C=C[C@@H](F)[C@@]1(N)Cl
Product: N[C@@]1(Cl)[C@H](F)C=C[C@@]12C=N2
Reaction energy: 70 ± 3 kJ/mol

Reactant: N=C=C1C=C[C@@H](F)[C@@]1(N)Cl
Product: N=CC1=CC=C(F)C1(N)Cl
Reaction energy: -22 ± 3 kJ/mol

Reactant: N=C=C1C=C[C@@H](F)[C@@]1(N)Cl
Product: N=C=C/C=C\C(F)C(=N)Cl
Reaction energy: 43 ± 3 kJ/mol

Reactant: N=C=C1C=C[C@@H](F)[C@@]1(N)Cl
Product: N=C(Cl)C1=CCC(F)C1=N
Reaction energy: -83 ± 3 kJ/mol

Reactant: CO[SiH2]c1ccc(C)cc1
Product: C.Cc1ccc([SiH]=O)cc1
Reaction energy: 57 ± 3 kJ/mol

Reactant: CO[SiH2]c1ccc(C)cc1
Product: CO[Si@@H]1C2=CCC(C)=C[C@@H]21
Reaction energy: 235 ± 3 kJ/mol

Reactant: CC(=O)N[SiH2]OCc1ccco1
Product: C/C(O)=N\[SiH2]OCc1ccco1
Reaction energy: 57 ± 4 kJ/mol

Reactant: CC(=O)N[SiH2]OCc1ccco1
Product: C.O=C=N[SiH2]OCc1ccco1
Reaction energy: 27 ± 4 kJ/mol

Reactant: CC(=O)N[SiH2]OCc1ccco1
Product: CC(=O)N[SiH2]OCC=C=CC=O
Reaction energy: 117 ± 4 kJ/mol

Reactant: C[C@@H]1[C@H](Cl)[C@@H]1Br
Product: CC(Br)/C=C\Cl
Reaction energy: -52 ± 2 kJ/mol

Reactant: C[C@@H]1[C@H](Cl)[C@@H]1Br
Product: CC(Cl)/C=C\Br
Reaction energy: -47 ± 2 kJ/mol

Reactant: C[C@@H]1[C@H](Cl)[C@@H]1Br
Product: Br.CC1=CC1Cl
Reaction energy: 137 ± 2 kJ/mol

Reactant: C[C@@H]1[C@H](Cl)[C@@H]1Br
Product: Br.CC1C=C1Cl
Reaction energy: 177 ± 2 kJ/mol

Reactant: COCO[SiH2]Cc1ccccc1
Product: C=O.CO[SiH2]Cc1ccccc1
Reaction energy: 62 ± 4 kJ/mol

Reactant: COCO[SiH2]Cc1ccccc1
Product: C.O=CO[SiH2]Cc1ccccc1
Reaction energy: -75 ± 4 kJ/mol

Reactant: [SiH3]OCc1ccncc1
Product: C1=NCC=C2CO[SiH2]C12
Reaction energy: 42 ± 3 kJ/mol

Reactant: [SiH3]OCc1ccncc1
Product: C1=NC2C=C(C1)CO[SiH2]2
Reaction energy: 191 ± 3 kJ/mol

Reactant: [SiH3]OCc1ccncc1
Product: O=Cc1ccncc1.[SiH4]
Reaction energy: 165 ± 3 kJ/mol

Reactant: [SiH3]OCc1ccncc1
Product: Cc1ccncc1.O=[SiH2]
Reaction energy: 94 ± 3 kJ/mol